Easiest reactions found, calculated (electronic energies, gas phase)

{
 "reactant": "C[C@H]1[C@H]2CC[C@]1(C)O2",
 "reactions_ev": [
  {
   "product": "C/C=C(/C)CCC=O",
   "reaction_energy": -0.29,
   "barrier": 2.35,
   "error": 0.09
  },
  {
   "product": "C/C=C\\CCC(C)=O",
   "reaction_energy": -0.5,
   "barrier": 2.52,
   "error": 0.02
  },
  {
   "product": "C[C@H]1C=CC[C@]1(C)O",
   "reaction_energy": -0.69,
   "barrier": 3.04,
   "error": 0.01
  },
  {
   "product": "C[C-]1[C@H]2CC[C@]1(C)[OH+]2",
   "reaction_energy": 3.35,
   "barrier": 3.39,
   "error": 0.01,
   "type": "hydrogen shift"
  },
  {
   "product": "C=C1CCC(CC)O1",
   "reaction_energy": -0.51,
   "barrier": 3.83,
   "error": 0.02
  }
 ]
}
{
 "reactant": "NC1OC=C1CF",
 "reactions_ev": [
  {
   "product": "N/C=C(/C=O)CF",
   "reaction_energy": -1.21,
   "barrier": 0.25,
   "error": 0.02,
   "type": "ring opening"
  }
 ]
}
{
 "reactant": "C[C@H](N)[C@@](C)(C=O)OCN",
 "reactions_ev": [
  {
   "product": "C[C@@H]1N[C@H](O)[C@@]1(C)OCN",
   "reaction_energy": 0.38,
   "barrier": 2.14,
   "error": 0.03
  }
 ]
}